Calculated reactions, lowest barriers found (gas phase, no zero-point energy; products apart; machine-learned potential, ±0.8 kcal/mol)

From CC(OCF)OC1(N=O)CC1
* CC(OCF)OC1=[N+]([O-])CC1, Ea = 29 kcal/mol; ΔE = -13 kcal/mol  ([1,2] shift of a group)
* C=COCF.O=NC1(O)CC1, Ea = 60 kcal/mol; ΔE = +20 kcal/mol
* CC(O)OCF.O=NC1=CC1, Ea = 91 kcal/mol; ΔE = +50 kcal/mol